Loss of formic acid, calculated (gas phase, electronic energies; products apart; closed-shell steps only)

reaction energy, barrier in kcal/mol
COC(CC(=O)O)OC | C=C(OC)OC.O=CO | 27.3 ± 0.4 | 78.3 ± 0.4
CC(C)=C(C)OC=O | C=C=C(C)C.O=CO | 27.5 ± 0.3 | 61.0 ± 0.3
CCC(C=C(C)C)OCO | CC/C=C/C(C)C.O=CO | -6.6 ± 0.4 | 44.9 ± 0.4
NCC(Cl)(OCO)C(=O)CO | NC/C(Cl)=C(\O)CO.O=CO | 1.3 ± 0.8 | 63.6 ± 0.8